Lowest calculated barriers found (gas phase, no zero-point energy; reactants and products apart; closed-shell steps only)

BOCNO.CC(C)(F)C#N

| product | barrier (kJ/mol) | reaction energy (kJ/mol) | kind |
|---|---|---|---|
| BOCN(O)C(=N)C(C)(C)F | 209 ± 3 | -43 ± 3 | addition |
| BOCNOC(=N)C(C)(C)F | 233 ± 3 | -45 ± 3 | addition |

CC[Si]1(C)CO1

| product | barrier (kJ/mol) | reaction energy (kJ/mol) | kind |
|---|---|---|---|
| [CH]O[SiH](C)CC | 270 ± 2 | +163 ± 2 |  |
| C=[Si](CC)CO | 274 ± 2 | +165 ± 2 |  |
| C/C=[Si](/C)CO | 282 ± 2 | +163 ± 2 |  |
| C=[Si](CC)OC | 312 ± 2 | +47 ± 2 |  |
| C/C=[Si](\C)OC | 324 ± 2 | +48 ± 2 |  |

C[C@@H]1C(=O)[C@@H]2S[C@H]12

| product | barrier (kJ/mol) | reaction energy (kJ/mol) | kind |
|---|---|---|---|
| C/C=C\SC=C=O | 161 ± 2 | +15 ± 2 |  |
| CC1C(=O)C=C1S | 212 ± 9 | -13 ± 2 |  |
| CC1C=CSC1=O | 234 ± 9 | -120 ± 2 |  |
| CC1C=C(S)C1=O | 238 ± 9 | -6 ± 2 |  |
| C[C@@H]1C(O)=C2S[C@@H]21 | 347 ± 2 | +249 ± 2 | [1,3] hydrogen shift |
| CC1=C(O)[C@@H]2S[C@H]12 | 353 ± 2 | +95 ± 2 | [1,3] hydrogen shift |

CC[C@@H](O)[C@@H](F)CN

| product | barrier (kJ/mol) | reaction energy (kJ/mol) | kind |
|---|---|---|---|
| CCC(O)/C=C/N.F | 285 ± 2 | +47 ± 2 | loss of hydrogen fluoride |
| CCC(O)[C-](F)C[NH3+] | 305 ± 2 | +291 ± 2 | [1,3] hydrogen shift |
| C/C=C/C(F)CN.O | 315 ± 2 | +61 ± 2 | loss of water |
| CC/C=C(\F)CN.O | 323 ± 2 | +60 ± 2 | loss of water |
| CC.NCC(F)C=O | 403 ± 2 | +78 ± 2 | loss of ethane |
| CCC=O.NCCF | 408 ± 2 | +74 ± 2 |  |

CCN=C=CO.NC1C=CSS1

| product | barrier (kJ/mol) | reaction energy (kJ/mol) | kind |
|---|---|---|---|
| CCN=C=CO[C@@H]1C[C@H](N)SS1 | 178 ± 4 | -64 ± 4 | addition |
| CCN=C=CO[C@@H]1CSS[C@@H]1N | 242 ± 4 | -58 ± 4 | addition |

CC1SN=C=NC1=O

| product | barrier (kJ/mol) | reaction energy (kJ/mol) | kind |
|---|---|---|---|
| CC=S.N#CN=C=O | 90 ± 2 | -33 ± 2 | retro-[4+2] cycloaddition |

C=C(NC)C(C)OC#CC

| product | barrier (kJ/mol) | reaction energy (kJ/mol) | kind |
|---|---|---|---|
| C/C=C(/CC(C)=C=O)NC | 95 ± 3 | -133 ± 3 | [3,3] sigmatropic shift |
| C/C=C(\CC(C)=C=O)NC | 103 ± 3 | -139 ± 3 | [3,3] sigmatropic shift |
| C=CC(=C)NC.CC=C=O | 143 ± 3 | -47 ± 3 |  |
| C=C(/C=[O+]\[C-]=C(C)C)NC | 408 ± 9 | +154 ± 3 | [1,4] shift of a group |

CC1=NCOCC1N(C)O

| product | barrier (kJ/mol) | reaction energy (kJ/mol) | kind |
|---|---|---|---|
| CC1=CCOCN1.CN=O | 229 ± 3 | +106 ± 3 |  |
| C=N/C(C)=C/N(C)O.C=O | 232 ± 3 | +159 ± 3 | retro-[4+2] cycloaddition |
| C/N=C1\COCN=C1C.O | 247 ± 3 | -106 ± 3 | loss of water |
| C=NO.CC1=CCOCN1 | 253 ± 3 | +52 ± 3 |  |
| C=N/C(C)=C(\CO)N(C)O | 298 ± 3 | +71 ± 3 |  |
| CC1=NCOCN(C)C1O | 357 ± 3 | -105 ± 3 |  |
| CC1=NCOCC1.CN=O | 445 ± 3 | +89 ± 3 |  |